Computed reactions, easiest found (gas phase, no zero-point energy; relative to separate molecules; ±2 kJ/mol)

product, barrier, reaction energy (kJ/mol)

Start: SCc1ncco1
C1=COC2(CS2)N1	132	+110
[O-]/C=C\[N+]#CCS	209	+197
C1=NC2(CS2)OC1	237	+87
S/C=C1/N=CCO1	377	+67

Start: C=C(O)B(C)O.C=C1OC1(C)N
CB(O)C(=O)C[C@]1(C)O[C@@]1(C)N	138	-132

Start: NCC(F)=C=O.O=CC1NP1O
NC[C@H](F)C(=O)OP1N[C@H]1C=O	144	-159

Start: CC(N)=C(ON)ON
CC(N)(N)C(=O)ON	58	-282